Calculated reactions, lowest barriers found (gas phase, electronic energies; products apart, ions in contact; closed-shell steps only)

CC1OC1=C=O
1. CC=C=O.[C-]#[O+]; Ea = 25.0 ± 2.0 kcal/mol   ΔE = -42.4 ± 0.2 kcal/mol
2. C/C=C1/OC1=O; Ea = 46.2 ± 0.4 kcal/mol   ΔE = -22.0 ± 0.2 kcal/mol

---

C#CC(=[OH+])OC(C)(C)C
1. C#CC(=[OH+])OCC(C)C; Ea = 28.8 ± 0.4 kcal/mol   ΔE = +6.6 ± 0.4 kcal/mol
2. CC(C)(C)OC=C=C=[OH+]; Ea = 93.6 ± 0.5 kcal/mol   ΔE = +15.4 ± 0.4 kcal/mol
3. CC1(C)C=C=C(O)O1.[CH3+]; Ea = 103.9 ± 0.4 kcal/mol   ΔE = +68.9 ± 2.0 kcal/mol

---

C=C(OCCO)C(C)CS
1. C/C=C(/C)OCCO.C=S; Ea = 37.4 ± 0.7 kcal/mol   ΔE = +28.2 ± 0.7 kcal/mol
2. CC(CS)C1(C)OCCO1; Ea = 50.5 ± 0.7 kcal/mol   ΔE = -14.5 ± 0.7 kcal/mol
3. C=CO.CC(=O)C(C)CS; Ea = 50.9 ± 0.7 kcal/mol   ΔE = -0.6 ± 0.7 kcal/mol
4. CC(CS)C(=O)CCCO; Ea = 71.4 ± 0.7 kcal/mol   ΔE = -19.1 ± 0.7 kcal/mol
5. C=C(O)C(C)CS.C=CO; Ea = 72.8 ± 0.7 kcal/mol   ΔE = +11.0 ± 0.7 kcal/mol
6. C=COC(=C)C(C)CS.O; Ea = 73.7 ± 0.7 kcal/mol   ΔE = +11.5 ± 0.7 kcal/mol
7. C#CC(C)CS.OCCO; Ea = 81.6 ± 0.7 kcal/mol   ΔE = +32.6 ± 0.7 kcal/mol
8. C=C(CC)OCCO.C=S; Ea = 85.2 ± 0.7 kcal/mol   ΔE = +26.0 ± 0.7 kcal/mol
9. C=C(OC)C(C)CS.C=O; Ea = 87.1 ± 0.7 kcal/mol   ΔE = +19.5 ± 0.7 kcal/mol

---

CC1(C)N/C(=C\Br)C1(C)F
1. C=C1/C(=C/Br)NC1(C)C.F; Ea = 62.9 ± 0.7 kcal/mol   ΔE = +16.7 ± 0.7 kcal/mol

---

N#C[C@]12CC[C@H]1N2
1. N#C[C-]1CCC=[NH+]1; Ea = 34.8 ± 2.1 kcal/mol   ΔE = -6.7 ± 0.5 kcal/mol
2. N#CC1=CCC1N; Ea = 69.9 ± 0.5 kcal/mol   ΔE = -11.9 ± 0.5 kcal/mol
3. N#CC1(N)C=CC1; Ea = 73.6 ± 0.5 kcal/mol   ΔE = -7.7 ± 0.5 kcal/mol

---

CC1(C#N)N=C1N
1. CC(=C=N)N=C=N; Ea = 55.4 ± 0.5 kcal/mol   ΔE = +9.5 ± 0.5 kcal/mol
2. C=C(C#N)C(=N)N; Ea = 71.9 ± 0.5 kcal/mol   ΔE = -22.1 ± 0.5 kcal/mol
3. CC1(C#N)NC1=N; Ea = 80.4 ± 0.5 kcal/mol   ΔE = +8.1 ± 0.5 kcal/mol
4. C.N#CC1=NC1=N; Ea = 105.6 ± 0.5 kcal/mol   ΔE = +41.4 ± 0.5 kcal/mol

---

NN[C@H]1N/C(=C(/O)CO)[C@@H]1O
1. NNC1C=C(C(=O)CO)N1.O; Ea = 41.4 ± 0.8 kcal/mol   ΔE = +3.1 ± 0.8 kcal/mol
2. NN.OC/C(O)=C1\N=CC1O; Ea = 64.1 ± 0.8 kcal/mol   ΔE = +23.9 ± 0.8 kcal/mol
3. NNC(C=O)N/C=C(/O)CO; Ea = 74.5 ± 0.8 kcal/mol   ΔE = -7.7 ± 0.8 kcal/mol

---

CC(C)(F)C1=C(O)OCC1
1. CC(C)=C1CCOC1=O.F; Ea = 18.7 ± 0.7 kcal/mol   ΔE = -8.8 ± 0.7 kcal/mol
2. CC(C)(F)C1(C(=O)O)CC1; Ea = 51.0 ± 0.7 kcal/mol   ΔE = -13.1 ± 0.7 kcal/mol
3. CC(C)(F)C(=C=O)CCO; Ea = 51.5 ± 0.7 kcal/mol   ΔE = +10.0 ± 0.7 kcal/mol
4. CC(C)(F)C1CCOC1=O; Ea = 55.5 ± 0.7 kcal/mol   ΔE = -23.4 ± 0.7 kcal/mol
5. C.C/C(F)=C1\CCOC1=O; Ea = 65.7 ± 0.7 kcal/mol   ΔE = +1.7 ± 0.7 kcal/mol